Calculated start, saddle point and product (gas phase, electronic energies; ±0.03 eV)

O=CN(CF)CC1CO1 → [CH2-]/[O+]=C\CN(C=O)CF (ring opening)

Start (Å)
C -1.16 -1.01 -1.03
N -0.21 -1.13 0.03
C 0.45 -2.31 0.19
O 0.26 -3.31 -0.46
C 0.11 0.03 0.84
F -0.54 -0.54 -2.18
C 0.55 1.21 0.02
C 0.35 2.56 0.54
O -0.51 2.03 -0.48
H -1.92 -0.28 -0.76
H -1.57 -1.99 -1.25
H 1.19 -2.27 1.01
H 0.91 -0.26 1.52
H -0.75 0.33 1.43
H 1.34 1.03 -0.70
H -0.11 2.70 1.50
H 1.01 3.36 0.21

Saddle point (Å), 2.55 eV above the start
C -1.17 -1.17 -0.98
N -0.09 -1.16 -0.05
C 0.65 -2.30 0.12
O 0.43 -3.36 -0.43
C 0.26 0.08 0.64
F -0.75 -0.78 -2.24
C 0.56 1.18 -0.31
C -0.01 2.78 0.92
O -0.21 2.30 -0.33
H -1.93 -0.46 -0.66
H -1.56 -2.18 -1.06
H 1.46 -2.16 0.84
H 1.09 -0.16 1.31
H -0.57 0.41 1.28
H 1.09 0.98 -1.24
H -0.87 3.16 1.44
H 1.00 3.02 1.20

Product (Å), 1.96 eV from the start
C -1.20 -1.51 -0.86
N -0.06 -1.17 -0.07
C 0.98 -2.07 0.01
O 0.99 -3.16 -0.49
C 0.06 0.15 0.49
F -1.06 -1.03 -2.16
C 0.30 1.20 -0.52
C 0.10 2.89 1.09
O 0.24 2.45 -0.15
H -2.08 -1.03 -0.44
H -1.29 -2.58 -0.91
H 1.81 -1.68 0.61
H 0.86 0.13 1.25
H -0.86 0.40 1.06
H 0.28 1.04 -1.59
H 0.15 3.95 1.19
H 0.18 2.20 1.92

Changing bonds at start, saddle and product (Å; atoms numbered as listed): C7–C8 1.46, 2.10, 2.35


CN1CN(CS)C1=O → CN1C[NH+](C[S-])C1=O ([1,3] hydrogen shift)

Start (Å)
C 1.09 0.87 -2.15
N 0.63 0.03 -1.08
C -0.75 -0.12 -0.61
N -0.23 -0.05 0.76
C -0.57 -0.96 1.82
S -2.22 -0.66 2.49
C 1.07 0.09 0.24
O 2.15 0.22 0.75
H 0.63 1.87 -2.11
H 2.17 0.98 -2.04
H 0.88 0.42 -3.11
H -1.41 0.71 -0.86
H -1.21 -1.08 -0.87
H -0.59 -2.01 1.48
H 0.19 -0.87 2.59
H -1.95 0.56 2.96

Saddle point (Å), 1.70 eV above the start
C 1.02 0.97 -2.04
N 0.48 0.43 -0.82
C -0.85 0.02 -0.42
N -0.33 -0.08 0.97
C -0.59 -1.32 1.76
S -2.10 -0.77 2.58
C 1.00 0.31 0.42
O 2.06 0.46 0.94
H 0.49 1.87 -2.34
H 2.06 1.22 -1.86
H 0.97 0.24 -2.85
H -1.63 0.78 -0.52
H -1.18 -0.94 -0.82
H -0.68 -2.19 1.10
H 0.26 -1.45 2.43
H -1.11 0.44 1.76

Product (Å), 1.30 eV from the start
C 0.87 0.69 -2.14
N 0.40 0.50 -0.79
C -0.93 0.25 -0.23
N -0.26 0.10 1.10
C -0.53 -1.25 1.77
S -2.25 -1.28 2.16
C 1.05 0.38 0.38
O 2.17 0.44 0.78
H 0.41 1.57 -2.58
H 1.95 0.84 -2.09
H 0.65 -0.18 -2.75
H -1.62 1.08 -0.27
H -1.41 -0.68 -0.52
H -0.19 -1.99 1.04
H 0.15 -1.27 2.63
H -0.57 0.80 1.78

Bond lengths, start to saddle to product (Å; atoms in order): S6–H16 1.34, 1.77, 2.70; N4–H16 2.86, 1.23, 1.02